Computed reactions, easiest found (gas phase, no zero-point energy; relative to separate molecules; from a machine-learned potential, ±3 kJ/mol)

**C=CO.Fc1ccco1**

| product | reaction energy (kJ/mol) | barrier (kJ/mol) |
|---|---|---|
| O[C@@H]1C[C@]2(F)C=C[C@H]1O2 | -75 | 101 |
| O=CCC1C=C(F)OC1 | -69 | 141 |
| O=CCC1CC=C(F)O1 | -81 | 142 |
| O=CC[C@@H]1C=CO[C@H]1F | -100 | 168 |
| C=C(O)C1(F)C=CCO1 | -73 | 212 |